Partners for CC(=O)OC(=O)CN(C)C: lowest computed barriers found (gas phase, electronic energies; reactants and products apart; closed-shell steps only; machine-learned potential, ±0.04 eV)

| partner | products | barrier (eV) | reaction energy (eV) |
|---|---|---|---|
| nitrone | CN(C)CC(=O)OC1(C)OCN(C)O1 | 0.45 | -0.55 |
| hydrogen bromide | CC(=O)Br.CN(C)CC(=O)O | 0.50 | -0.14 |
| hydrogen fluoride | CC(=O)O.CN(C)CC(=O)F | 0.68 | -0.16 |
| hydroxyborane | CC(=O)OC(CN(C)C)OBO | 0.75 | -2.01 |
| hydroxylamine | CC(=O)OC(O)(CN(C)C)NO | 1.15 | -0.40 |
| hydrazine | CN(C)CC(=O)OC(C)(O)NN | 1.27 | -0.57 |
| boron trifluoride | CC=O.C[N+](C)=CC(=O)O[B-](F)(F)F | 1.58 | 0.99 |
| hydrogen cyanide | CC(=O)/N=C\OC(=O)CN(C)C | 1.71 | -0.27 |
| silane | CC(=O)O[SiH3].CN(C)CC=O | 1.85 | -1.00 |
| methanethiol | CSC(C)(O)OC(=O)CN(C)C | 1.93 | -0.25 |
| phosphine | CC(=O)OP.CN(C)CC=O | 2.94 | 0.08 |
| methanol | COC(O)(CN(C)C)OC(C)=O | 3.14 | -0.35 |